Substitution at oxygen: 4 computed examples (gas phase, electronic energies; relative to separate molecules; products apart, ions in contact; closed-shell steps only; machine-learned potential)

(reaction energy; kcal/mol)
C=[O+][O-].CN=C=O>>C=O.C[N+]([O-])=C=O  -10.5 ± 0.5
C#[N+][O-].O=C=NCS>>C#N.O=C=NC[SH]=O  -27.9 ± 0.6
O=C=NCF.O=[N+]([O-])O>>O=C=[N+](O)CF.O=N[O-]  +60.0 ± 2.1
O=C=NCB(O)O.O=[N+]([O-])O>>O=C=[N+](O)CB(O)O.O=N[O-]  +63.9 ± 2.1